Calculated relative energies of isomers, kJ/mol (gas phase, no zero-point energy; best shapes found)

CC(=O)/C=C(\[O-])CCCl  0
C=C([O-])CC(=O)CCCl  79 ± 3
CC(=O)CC(=O)C[CH-]Cl  191 ± 3

---

C=NNC1=C(C=C=O)C1  0
C=C(C#C[O-])C1=[NH+]NC1  53 ± 3
O=C=C=C1CC12CNN2  81 ± 3

---

CC(NC=O)C(N)=S  0
CO/C=N\CC(N)=S  116 ± 2
COC1NC=C(N)S1  164 ± 2
COC/N=C\C(N)=S  168 ± 2

---

C=C(O)C(=C)CC=O  0
C=C(O)[C@]12CO[C@H]1C2  145 ± 1
C=C(O)C1C[C]OC1  171 ± 1

---

C=N[C]C1CCSC1  0
C=C=C(N=C)SCC  17 ± 2
C=NC#CCSCC  36 ± 2
C=C=C=NCSCC  49 ± 2

---

CNC1=CC(=O)C=C1  0
NCC1=CC(=O)C=C1  18 ± 2
O=C1C=CC2(CN2)C1  39 ± 2
OC1=CC2(C=C1)CN2  97 ± 2
C=[NH+][c-]1ccc(O)c1  110 ± 3
NCC1=C=CC(O)=C1  309 ± 9
NCC1=C=C(O)C=C1  313 ± 9

---

C=NC1(C)NCN=C1F  0
CN1[C@@]2(C)NC=N[C@@]12F  20 ± 3
C=N/C(C)=N\C/N=C/F  49 ± 3
C=NC(C)(N=C)C(=N)F  51 ± 3

---

CC/C(=C/CN)C(C)=S  0
C/C=C1\[C@H](CN)[C@@]1(C)S  83 ± 3
C/C=C1\[C-](C[NH3+])C1(C)S  336 ± 3

---

CC[C@H]1C=NC[C@@H]2OB12  0
CC[C@H]1C=NCB2O[C@@H]21  4 ± 3
CCC1C=NCB1C=O  17 ± 3
CCC1CN=CB1C=O  23 ± 3
C=N/C=C(\BC=O)CC  102 ± 3
CC/C=C/N=C\BC=O  112 ± 3

---

C[C@@H]1OC=C[C@H](N)N1O  0
C=C1O[C@@H](C)N(O)[C@H]1N  0
C#C[C@H](N)N(O)[C@H](C)O  125 ± 3